Loss of isocyanic acid, calculated (gas phase, no zero-point energy; products apart; closed-shell steps only; ±0.6 kcal/mol)

barrier, reaction energy in kcal/mol
- C=C=C(C)OC#N → C=C=C=C.N=C=O: 39.9, -0.3
- CCC(=O)CC(N)=O → C=C(O)CC.N=C=O: 44.8, 28.3
- CN/N=C(/O)CC(=N)O → C=C(O)NNC.N=C=O: 45.4, 16.3
- CN/N=C(/O)CC(=N)O → CN/N=C(\C)O.N=C=O: 84.8, 3.8
- C=CNCC(C)(C)C(N)=O → C=CNCC(C)C.N=C=O: 88.6, 18.3